Hydrogen shift, carried by another molecule, calculated barrier and reaction energy (gas phase, no zero-point energy; reactants and products apart; machine-learned potential)

barrier, reaction energy in eV
N.O=[N+]([O-])/C=C\[N+](=O)[O-] → N.O=[N+]([O-])C=C=[N+]([O-])O: 1.37 ± 0.03, +1.27 ± 0.03
C=C[N+](=O)[O-].CNC → C=C=[N+]([O-])O.CNC: 1.55 ± 0.02, +1.70 ± 0.02
N.O=[N+]([O-])/C=C/F → N.[O-][N+](O)=C=CF: 1.79 ± 0.02, +1.67 ± 0.02
Cc1oc(=S)osoc1Br.N=C1C=C(O)O1 → Cc1oc(=S)osoc1Br.N=C1CC(=O)O1: 1.81 ± 0.05, -1.39 ± 0.05
C#[N+][O-].O=[N+]([O-])/C=C\OC(F)(F)F → O=[N+]([O-])/C=C\OC(F)(F)F.[C-]#[N+]O: 2.23 ± 0.04, +0.64 ± 0.04